Calculated reaction energies (electronic energies, gas phase; relative to separate molecules; products apart, ions in contact; closed-shell steps only)

product, reaction energy (kJ/mol)

BC1=C(C)CC1.OCCC(=S)Cl
B[C@]1([C@](S)(Cl)CCO)CC=C1C	-56 ± 4  (addition)
B[C@H]1CC[C@]1(C)OCCC(=S)Cl	-56 ± 4  (addition)


CC(C)(O)C(C)(O)C[NH3+]
C.CC(=O)C(C)(O)C[NH3+]	50 ± 3  (loss of methane)
C=[NH2+].CC(O)C(C)(C)O	116 ± 3


CON([C@H](C)S)[C@H](C)[C@H](C)O
CO[C@H](C)N(S)[C@H](C)[C@H](C)O	-93 ± 3
C/C=C(/C)N(OC)C(C)S.O	46 ± 3  (loss of water)
C=CS.CON[C@H](C)[C@H](C)O	88 ± 3
C.CON(C=S)[C@H](C)[C@H](C)O	28 ± 3  (loss of methane)
CC=O.CCN(OC)C(C)S	50 ± 3  (loss of acetaldehyde)


CN(COC(F)(F)F)[N+](=O)[O-]
C=NCOC(F)(F)F.O=NO	12 ± 3
C/N=C\OC(F)(F)F.O=NO	-7 ± 3
C/N=[N+](\[O-])OCOC(F)(F)F	50 ± 3  ([1,3] shift of a group)
CO/[N+]([O-])=N/COC(F)(F)F	64 ± 3  ([1,3] shift of a group)


CO/N=C(/C=N/N)[SiH](C)C=O
CO[SiH](C)C=O.N#C/C=N/N	-173 ± 3
CO/N=C(/C#N)[SiH](C)C=O.N	-52 ± 3  (loss of ammonia)
CO/N=C(/CN=N)[SiH](C)C=O	44 ± 3  ([1,3] hydrogen shift)


C#CN(C)SC.COC1(Cl)BC1
C#CN(C)SCBCC(Cl)OC	-214 ± 4


OCC[S-]
C1CS1.[OH-]	172 ± 1  (loss of hydroxide)
O[CH-]CS	248 ± 2  ([1,3] hydrogen shift)
OC[CH-]S	175 ± 1  ([1,2] hydrogen shift)
C=O.C[S-]	109 ± 1  (loss of formaldehyde)


C[C@H]1[C@@H](Br)[C@H]2C=C[C@@H]1C2
C=CC(Br)C1CC=CC1	32 ± 3